Ring opening, calculated barrier (gas phase, no zero-point energy)

barrier in kJ/mol
O=C1O[C@H]2CC(=S)[C@@H]1N2 → C=C([S-])C1[NH+]=COC1=O: 213 ± 3
O=CC1=C(F)CN1S → C=C(F)/C(C=O)=N/S: 91 ± 2
CC(=C=S)O[C@H]1N[C@H]1O → CC(=C=S)O[CH-]/[NH+]=C/O: 204 ± 3
ClC1=C2OCC1O2 → O=C1OCC=C1Cl: 15 ± 9
CCC1=C(F)OCN1 → C=[NH+]/C(CC)=C(\[O-])F: 75 ± 2
OC1[C]N=C(Br)C1 → C=C(Br)N=C=CO: 56 ± 9